Lowest calculated barriers found (gas phase, electronic energies; products apart; closed-shell steps only; machine-learned potential)

From CCN1C=C=C(C)N=C1

| product | reaction energy (kcal/mol) | barrier (kcal/mol) |
|---|---|---|
| C#C/C(C)=N\C=N\CC | 4.2 ± 0.6 | 26.2 ± 0.7 |
| C#N.CC#C/C=N/CC | 11.9 ± 0.6 | 45.0 ± 0.6 |
| CCN1C#CC(C)=NC1 | 32.6 ± 0.7 | 86.0 ± 0.6 |

From C#CC(=C)NC(S)CC

| product | reaction energy (kcal/mol) | barrier (kcal/mol) |
|---|---|---|
| C#C/C(C)=[NH+]\C([S-])CC | 17.2 ± 0.6 | 33.9 ± 0.6 |
| C=C=C=C.CCC(=N)S | 22.2 ± 0.7 | 52.1 ± 0.7 |
| C=C=C1CSC(CC)N1 | -13.7 ± 0.6 | 52.6 ± 2.1 |
| C#CC(C)=N.C/C=C/S | 16.2 ± 0.6 | 57.6 ± 0.7 |
| C=C1NC(CC)SC1=C | -32.5 ± 0.6 | 65.1 ± 0.6 |
| CC1=C=CCCC(S)N1 | -4.9 ± 0.6 | 89.2 ± 0.6 |
| C#CC(=C)/N=C/S.CC | 16.6 ± 0.6 | 104.5 ± 0.7 |

From C/C(F)=C(\S)C(C)(S)N(C)Br

| product | reaction energy (kcal/mol) | barrier (kcal/mol) |
|---|---|---|
| C/C(F)=C(\S)C(C)([S-])[NH+](C)Br | 10.8 ± 0.8 | 26.2 ± 0.8 |
| C.C/C(F)=C(\S)C(=S)N(C)Br | 1.3 ± 0.8 | 80.0 ± 2.2 |

From CC1=C=C(N)C(=N)CS1

| product | reaction energy (kcal/mol) | barrier (kcal/mol) |
|---|---|---|
| CC1=CC(=N)C(=N)CS1 | -35.0 ± 0.6 | 33.7 ± 0.6 |
| C=S.CC#CC(N)=C=N | 47.4 ± 0.6 | 55.1 ± 0.7 |
| C=C=N.CC(=S)C#CN | 34.3 ± 0.6 | 61.1 ± 0.6 |

From CN/C=C/OC(C)C

| product | reaction energy (kcal/mol) | barrier (kcal/mol) |
|---|---|---|
| C=CC.CNCC=O | 11.0 ± 0.6 | 48.2 ± 0.6 |
| C=[NH+][CH-]COC(C)C | 27.1 ± 0.6 | 51.2 ± 0.6 |
| C/N=C/COC(C)C | -4.0 ± 0.6 | 62.3 ± 0.6 |
| C=CC.CN/C=C/O | 18.5 ± 0.6 | 66.2 ± 0.6 |
| C=CNC.CC(C)=O | -2.8 ± 0.6 | 102.2 ± 0.6 |

From C/C=C(\OBr)C1NO1

| product | reaction energy (kcal/mol) | barrier (kcal/mol) |
|---|---|---|
| Br.C=CC(=O)C1NO1 | -23.9 ± 0.6 | 14.0 ± 2.1 |
| C[C@H](Br)C(=O)[C@@H]1NO1 | -44.1 ± 0.6 | 15.1 ± 2.1 |
| C/C=C(/C=[NH+]/[O-])OBr | -11.2 ± 0.6 | 41.4 ± 2.1 |
| C/C=C(\OBr)C(N)=O | -72.7 ± 0.6 | 43.1 ± 2.2 |

From C=CC(C)(NN)C(O)O

| product | reaction energy (kcal/mol) | barrier (kcal/mol) |
|---|---|---|
| C/C=C(/C)NN.O=CO | -0.6 ± 0.6 | 46.0 ± 0.6 |
| C=CC(C)(C=O)NN.O | 14.1 ± 0.6 | 50.2 ± 0.6 |
| C[C@]1(NN)CCO[C@@H]1O | -7.3 ± 0.6 | 79.1 ± 0.6 |
| C[C@H]1NN[C@]1(C)C(O)O | 0.4 ± 0.6 | 80.6 ± 0.6 |

From CNC[C@H]1C(=S)C[C@@H]1Cl

| product | reaction energy (kcal/mol) | barrier (kcal/mol) |
|---|---|---|
| CN/C=C\C(Cl)CC=S | -2.7 ± 0.6 | 51.3 ± 0.6 |
| CNCC1=C(S)CC1Cl | 3.0 ± 0.6 | 52.2 ± 0.6 |
| C=CCl.CNCC=C=S | 28.9 ± 0.6 | 52.5 ± 0.7 |
| C=C=S.CNC/C=C/Cl | 28.1 ± 0.6 | 55.0 ± 0.7 |